[3,3] sigmatropic shift: 6 computed examples (electronic energies, gas phase; closed-shell steps only; ±0.03 eV)

reaction energy in eV
- C=CCN=C=C(F)N=C → C=CCC(F)(C#N)N=C: -1.50
- C=C=C(C)OC(=C)ON → CC#CCCC(=O)ON: -1.71
- C=CC(C)(CBr)CN=C → C=NCC/C=C(/C)CBr: -0.13
- C=COC(=O)C#CCl → O=C=C=C(Cl)CC=O: -0.41
- C=C=NC1COCC1=O → N#CCOC1=CCOC1: -0.28
- N=C1C=NCO1 → C=NC1NC1=O: 1.61